Loss of carbon monoxide: 10 computed examples (gas phase, electronic energies; relative to separate molecules; closed-shell steps only)

(barrier; kcal/mol)
CCC1C(=C=O)P1Cl | CCC1=CP1Cl.[C-]#[O+] | 69.0 ± 0.6
CC(=O)O.C[Si](C)(Cl)CC=O | CC(=O)O.C[Si](C)(C)Cl.[C-]#[O+] | 63.0 ± 0.8
CC1N=C1C=O | CC=C=N.[C-]#[O+] | 62.0 ± 0.4
CC(C)C(F)C(=O)Cl | CC(C)C(F)Cl.[C-]#[O+] | 69.3 ± 0.6
C[C@]12CC[C@H](CPC1=O)C2 | C[C@]12CC[C@H](CP1)C2.[C-]#[O+] | 65.5 ± 0.8
CC1N=C1C=O | CCC#N.[C-]#[O+] | 53.1 ± 0.5
C=C[C@H](N)C(=O)[C@@](C)(N)F | C=C[C@H](N)[C@@](C)(N)F.[C-]#[O+] | 72.0 ± 2.1
O=CC#CC(=O)Br | C#CC(=O)Br.[C-]#[O+] | 73.5 ± 0.6
C=C1C(C)=CCC1C=O | CC1=CCC=C1C.[C-]#[O+] | 44.5 ± 0.4
O=C(F)C(=O)OCF | O=C(F)OCF.[C-]#[O+] | 49.9 ± 0.6